Computed reactions, easiest found (gas phase, electronic energies; reactants and products apart; from a machine-learned potential)

reaction, barrier, reaction energy (kcal/mol)
CC/C=C/C(C)(C)CO>>C=O.CCCC=C(C)C,46 ± 1,20 ± 1
CC/C=C/C(C)(C)CO>>CCC1CC(C)(C)CO1,72 ± 1,-10 ± 1
CC/C=C/C(C)(C)CO>>C=C(C)CO.C=CCC,84 ± 2,27 ± 1
CC/C=C/C(C)(C)CO>>CC[C@H](O)[C@H]1CC1(C)C,86 ± 1,4 ± 1
CC/C=C/C(C)(C)CO>>C=O.CC/C=C/C(C)C,92 ± 1,21 ± 1
C/C=C(/F)S.CSCCC=O>>CSCC[C@H](O)[C@H](C)C(F)=S,15 ± 1,-26 ± 1
C/C=C(/F)S.CSCCC=O>>CCC(F)=S.CSCCC=O,28 ± 1,-11 ± 1
C/C=C(/F)S.CSCCC=O>>C=C[C@](F)(S)[C@@H](O)CCSC,36 ± 1,-17 ± 1
C/C=C(/F)S.CSCCC=O>>CCC(F)(S)O/C=C\CSC,45 ± 1,-15 ± 1